Loss of ammonia, calculated barrier and reaction energy (electronic energies, gas phase; products apart; closed-shell steps only; machine-learned potential)

barrier, reaction energy in kcal/mol
C=CNC(N)(O)N=O → C=CNC(=O)N=O.N: 38 ± 1, 2 ± 2
CC#C[C@@H](C=O)[C@@](C)(N)O → CC#CC(C=O)C(C)=O.N: 40 ± 1, 12 ± 1
NC(O)C/C(S)=C/O → N.O=CC/C(S)=C/O: 42 ± 1, 10 ± 1
C/C=C\C(N)CC → C=C/C=C/CC.N: 51 ± 1, 11 ± 1
CCN[C@@](C)(Cl)[C@H](Cl)SN → CCNC(C)(Cl)C(=S)Cl.N: 52 ± 1, 10 ± 1
NNC(N)(CF)CF → N.NN=C(CF)CF: 56 ± 1, 8 ± 1
NC(N)=COC(N)N → N.N=COC=C(N)N: 56 ± 1, 11 ± 1
CCC(C)SC(N)N → CCC(C)SC=N.N: 59 ± 1, 10 ± 1
CC1=NC[C@@](C)(C#N)[C@@]1(N)F → CC1=C(F)C(C)(C#N)C=N1.N: 69 ± 1, 28 ± 1
CC[C@@H](CN)S[C@H]([SiH3])NS → C=C(CC)SC([SiH3])NS.N: 71 ± 1, 14 ± 1
C/N=C(\N)C(N)F → C=N/C(N)=C/F.N: 84 ± 1, 31 ± 1
CC(CN)/N=C(\CN)ON → C=C(/N=C(\C)CN)ON.N: 89 ± 2, 22 ± 1